Computed reactions, easiest found (electronic energies, gas phase; relative to the pair in contact; products in contact; ±0.6 kcal/mol)

Start: C=[NH2+].ClCC1C=CCC1

| product | barrier (kcal/mol) | reaction energy (kcal/mol) |
|---|---|---|
| [NH3+]CC1C=C(CCl)CC1 | 11 | -32 |
| [NH2+]=C[C@H]1CC[C@H](CCl)C1 | 16 | -31 |
| C[NH3+].ClCC1C=CC=C1 | 27 | -13 |


Start: C=[NH2+].O=CC1C=CCC1

| product | barrier (kcal/mol) | reaction energy (kcal/mol) |
|---|---|---|
| [NH3+]CC1C=C(C=O)CC1 | 10 | -29 |
| C=[NH+][C@H]1CCC[C@@H]1C=O | 31 | -29 |
| C1=CCCC1.C=[NH+]C=O | 50 | 0 |


Start: C1=CC(c2ccco2)CC1.C[O-]

| product | barrier (kcal/mol) | reaction energy (kcal/mol) |
|---|---|---|
| C1=CC(c2ccco2)C[CH-]1.CO | 14 | 11 |
| COC1C=CCC1.[c-]1ccco1 | 38 | 27 |